Calculated start, saddle point and product (gas phase, no zero-point energy; ±0.6 kcal/mol)

C[Si](C)(C)C=C=O → C#CO[Si](C)(C)C ([1,3] shift of a group)

17
reactant, positions in Å
C 1.02 -0.27 1.44
C 1.71 0.75 1.89
O 2.30 1.69 2.24
Si -0.08 -0.11 -0.05
C -0.83 -1.80 -0.32
C 0.93 0.40 -1.53
C -1.41 1.16 0.26
H 1.12 -1.20 1.99
H -0.06 -2.55 -0.49
H -1.42 -2.11 0.55
H -1.50 -1.79 -1.18
H 0.30 0.51 -2.42
H 1.70 -0.34 -1.76
H 1.42 1.36 -1.36
H -0.97 2.14 0.48
H -2.03 0.88 1.11
H -2.05 1.27 -0.61

17
transition state, 53.0 kcal/mol above the reactant
C 1.02 -1.16 1.83
C 1.29 0.02 1.67
O 1.35 1.20 1.23
Si 0.05 0.18 -0.01
C -0.80 -1.43 -0.43
C 1.16 0.57 -1.44
C -1.29 1.37 0.45
H 0.88 -2.18 2.09
H -0.09 -2.22 -0.66
H -1.44 -1.78 0.38
H -1.43 -1.28 -1.31
H 0.67 0.31 -2.38
H 2.07 -0.03 -1.37
H 1.44 1.62 -1.46
H -0.95 2.40 0.39
H -1.62 1.18 1.47
H -2.16 1.24 -0.20

17
product, 14.5 kcal/mol relative to the reactant
C 1.48 -1.56 2.64
C 1.23 -0.65 1.89
O 0.99 0.35 1.11
Si -0.06 0.31 -0.22
C -0.74 -1.40 -0.38
C 0.97 0.81 -1.68
C -1.38 1.56 0.14
H 1.71 -2.35 3.30
H 0.06 -2.13 -0.53
H -1.29 -1.69 0.51
H -1.41 -1.45 -1.23
H 0.36 0.86 -2.58
H 1.77 0.08 -1.85
H 1.43 1.78 -1.52
H -0.95 2.55 0.32
H -1.95 1.28 1.03
H -2.07 1.64 -0.70

Changing bonds at start, saddle and product (Å; atoms numbered as listed): C1-Si4 1.86, 2.48, 3.74; O3-Si4 3.76, 2.07, 1.69


CC(C)[C@@]1(Cl)CC[C@@H]1N → CC(C)C1=CCC1N.Cl (loss of hydrogen chloride)

23
reactant, positions in Å
C 1.58 0.52 1.40
C 1.32 0.40 -0.10
C 1.88 -0.92 -0.61
C -0.17 0.56 -0.40
Cl -0.62 2.29 -0.12
C -0.79 0.11 -1.74
C -2.05 -0.33 -0.97
C -1.22 -0.36 0.32
N -1.88 -0.02 1.55
H 1.17 1.44 1.81
H 2.66 0.52 1.60
H 1.15 -0.32 1.93
H 1.84 1.21 -0.61
H 1.34 -1.77 -0.19
H 2.92 -1.01 -0.31
H 1.84 -0.99 -1.70
H -0.25 -0.74 -2.14
H -0.89 0.88 -2.50
H -2.80 0.47 -0.93
H -2.54 -1.26 -1.27
H -0.76 -1.34 0.43
H -1.25 -0.10 2.34
H -2.20 0.94 1.52

23
transition state, 50.9 kcal/mol above the reactant
C 1.53 0.64 1.34
C 1.33 0.23 -0.11
C 2.04 -1.11 -0.42
C -0.08 0.03 -0.47
Cl -0.83 2.71 -0.25
C -0.78 0.04 -1.71
C -2.08 -0.46 -1.06
C -1.30 -0.48 0.29
N -1.89 0.15 1.43
H 1.01 1.57 1.55
H 2.60 0.77 1.54
H 1.17 -0.14 2.02
H 1.72 0.99 -0.78
H 1.64 -1.91 0.20
H 3.10 -1.00 -0.20
H 1.93 -1.39 -1.47
H -0.36 -0.13 -2.69
H -0.85 1.21 -1.51
H -2.88 0.27 -1.08
H -2.44 -1.43 -1.39
H -1.04 -1.52 0.52
H -1.37 -0.05 2.27
H -1.87 1.16 1.28

23
product, 20.2 kcal/mol relative to the reactant
C 1.57 0.89 1.02
C 1.40 0.03 -0.23
C 2.04 -1.35 -0.02
C -0.03 -0.13 -0.60
Cl -1.45 3.19 -0.23
C -0.75 0.10 -1.72
C -2.05 -0.42 -1.15
C -1.23 -0.77 0.13
N -1.76 -0.23 1.36
H 1.11 1.87 0.90
H 2.63 1.04 1.23
H 1.12 0.41 1.89
H 1.91 0.52 -1.07
H 1.56 -1.87 0.81
H 3.10 -1.24 0.23
H 1.96 -1.96 -0.91
H -0.48 0.47 -2.70
H -0.98 2.10 -0.72
H -2.82 0.33 -0.97
H -2.50 -1.27 -1.66
H -1.10 -1.84 0.25
H -1.16 -0.47 2.15
H -1.81 0.78 1.33

Bond lengths, start to saddle to product (Å; atoms in order): C4-Cl5 1.81, 2.79, 3.64; C6-H18 1.09, 1.19, 2.25; Cl5-H18 2.78, 1.96, 1.29